Lowest calculated barriers found (gas phase, electronic energies; products apart, ions in contact; closed-shell steps only; machine-learned potential)

COCC(C)(O)/C=C(/C)Br

| product | barrier (kcal/mol) | reaction energy (kcal/mol) | kind |
|---|---|---|---|
| Br.C=C=CC(C)(O)COC | 63.4 ± 0.7 | 31.6 ± 0.7 | loss of hydrogen bromide |
| CO/C=C(C)/C=C(/C)Br.O | 73.2 ± 0.7 | 9.8 ± 0.7 | loss of water |
| COC[C@@]1(C)O[C@@H]1[C@@H](C)Br | 77.5 ± 0.7 | 8.1 ± 0.7 |  |
| COC[C@@]1(C)O[C@H]1[C@H](C)Br | 78.8 ± 0.7 | 8.5 ± 0.7 |  |
| C=C(C)Br.COCC(C)=O | 84.8 ± 0.7 | 12.6 ± 0.7 |  |
| C.COCC(=O)/C=C(/C)Br | 93.2 ± 0.7 | 12.1 ± 0.7 | loss of methane |
| CC(=O)/C=C(/C)Br.COC | 95.8 ± 0.7 | 13.5 ± 0.7 |  |
| C[C@@H](Br)[C@H]1COC[C@@]1(C)O | 97.7 ± 0.7 | -18.7 ± 0.7 |  |

N/C([S-])=N/COC(F)(F)F

| product | barrier (kcal/mol) | reaction energy (kcal/mol) | kind |
|---|---|---|---|
| C=NC(N)=S.[O-]C(F)(F)F | 6.5 ± 0.7 | -10.7 ± 0.7 | dissociation |
| C=NC(=N)S.[O-]C(F)(F)F | 39.4 ± 0.7 | 14.1 ± 0.7 |  |
| N=C([S-])NCOC(F)(F)F | 40.0 ± 0.7 | 1.9 ± 0.7 | [1,3] hydrogen shift |

CON(CSCO)C(C)N

| product | barrier (kcal/mol) | reaction energy (kcal/mol) | kind |
|---|---|---|---|
| C=O.CON(CS)C(C)N | 51.9 ± 0.7 | 18.1 ± 0.7 | loss of formaldehyde |
| CO[N+](CO)(C[S-])C(C)N | 58.4 ± 0.7 | 16.8 ± 0.7 | [1,3] shift of a group |
| CC(N)/N=C/SCO.CO | 59.5 ± 0.7 | -20.8 ± 0.7 | loss of methanol |

CC(N)(N)[Si](C)(C)C

| product | barrier (kcal/mol) | reaction energy (kcal/mol) | kind |
|---|---|---|---|
| C[C]N.C[Si](C)(C)N | 43.7 ± 0.6 | 31.1 ± 0.6 |  |
| CC(=N)[Si](C)(C)C.N | 56.4 ± 0.6 | 10.6 ± 0.6 | loss of ammonia |
| C=C(N)[Si](C)(C)C.N | 69.5 ± 0.6 | 11.6 ± 0.6 | loss of ammonia |
| C.C[Si](C)(C)C(=N)N | 75.3 ± 2.1 | 4.7 ± 0.6 | loss of methane |
| CC(=N)N[Si](C)(C)C.[H][H] | 89.2 ± 0.6 | -2.2 ± 0.6 | loss of hydrogen |
| [CH2-][Si](C)(C)[NH2+]C(C)N | 92.5 ± 0.6 | 34.0 ± 0.6 |  |